Easiest reactions found, calculated (gas phase, no zero-point energy; relative to separate molecules; products apart, ions in contact; closed-shell steps only)

Reactant: N=CCNCCPBr
Product: Br[PH]12CCNCC1N2
Reaction energy: 15 ± 1 kcal/mol
Barrier: 35 ± 1 kcal/mol

Reactant: N=CCNCCPBr
Product: BrP1CCNCCN1
Reaction energy: -26 ± 1 kcal/mol
Barrier: 40 ± 1 kcal/mol

Reactant: N=CCNCCPBr
Product: N=CC[NH2+]CC=P.[Br-]
Reaction energy: 22 ± 1 kcal/mol
Barrier: 54 ± 1 kcal/mol

Reactant: N=CCNCCPBr
Product: NC1CN1CCPBr
Reaction energy: 11 ± 1 kcal/mol
Barrier: 58 ± 2 kcal/mol

Reactant: N=CCNCCPBr
Product: N/C=C/NCCPBr
Reaction energy: 3 ± 1 kcal/mol
Barrier: 68 ± 1 kcal/mol


Reactant: C=CCO/C=C/B(O)O
Product: C=CCC(C=O)B(O)O
Reaction energy: -16 ± 1 kcal/mol
Barrier: 33 ± 1 kcal/mol

Reactant: C=CCO/C=C/B(O)O
Product: C=CC.O=C=CB(O)O
Reaction energy: -2 ± 1 kcal/mol
Barrier: 46 ± 1 kcal/mol

Reactant: C=CCO/C=C/B(O)O
Product: C=C=C.O/C=C/B(O)O
Reaction energy: 25 ± 1 kcal/mol
Barrier: 82 ± 1 kcal/mol

Reactant: C=CCO/C=C/B(O)O
Product: CC1COC=C1B(O)O
Reaction energy: -21 ± 1 kcal/mol
Barrier: 90 ± 1 kcal/mol

Reactant: C=CCO/C=C/B(O)O
Product: C#C.C=CCOB(O)O
Reaction energy: 14 ± 1 kcal/mol
Barrier: 91 ± 1 kcal/mol

Reactant: C=CCO/C=C/B(O)O
Product: OB(O)CC1C=CCO1
Reaction energy: -13 ± 1 kcal/mol
Barrier: 94 ± 1 kcal/mol


Reactant: CO/C(F)=C/O.O[C@H]1N[C@H]1OP
Product: CO[C@@H](F)[C@H](O)PO[C@@H]1N[C@@H]1O
Reaction energy: -30 ± 1 kcal/mol
Barrier: 34 ± 1 kcal/mol

Reactant: CO/C(F)=C/O.O[C@H]1N[C@H]1OP
Product: CO[C@H](F)[C@@H](O)N1[C@@H](OP)[C@H]1O
Reaction energy: -29 ± 1 kcal/mol
Barrier: 56 ± 1 kcal/mol


Reactant: CC1CCSC1.SC=C=C1CO1
Product: C[C@H]1CS[C@H](C(=C=CS)CO)C1
Reaction energy: -49 ± 1 kcal/mol
Barrier: 42 ± 2 kcal/mol

Reactant: CC1CCSC1.SC=C=C1CO1
Product: C[C@]1([C@]2(/C=C\S)CO2)CCSC1
Reaction energy: -50 ± 1 kcal/mol
Barrier: 86 ± 1 kcal/mol


Reactant: C=C=C(C)C1=C(C=O)NC1Cl
Product: C=C=C(C)/C(=C\Cl)C(=N)C=O
Reaction energy: -11 ± 1 kcal/mol
Barrier: 28 ± 1 kcal/mol

Reactant: C=C=C(C)C1=C(C=O)NC1Cl
Product: C=C=C(C)/C(=C/Cl)C(=N)C=O
Reaction energy: -11 ± 1 kcal/mol
Barrier: 38 ± 1 kcal/mol

Reactant: C=C=C(C)C1=C(C=O)NC1Cl
Product: C=C=C(C)C1=CN=C1C=O.Cl
Reaction energy: 44 ± 1 kcal/mol
Barrier: 54 ± 1 kcal/mol

Reactant: C=C=C(C)C1=C(C=O)NC1Cl
Product: C=C/C(C)=C1\C(C=O)=NC1Cl
Reaction energy: -17 ± 1 kcal/mol
Barrier: 88 ± 1 kcal/mol


Reactant: COC(=O)C1C=COC1
Product: C=C(CC=O)C(=O)OC
Reaction energy: -1 ± 1 kcal/mol
Barrier: 67 ± 2 kcal/mol

Reactant: COC(=O)C1C=COC1
Product: COC(=O)/C(C)=C/C=O
Reaction energy: -3 ± 1 kcal/mol
Barrier: 67 ± 1 kcal/mol

Reactant: COC(=O)C1C=COC1
Product: CO/C(O)=C1\C=COC1
Reaction energy: 26 ± 1 kcal/mol
Barrier: 75 ± 1 kcal/mol

Reactant: COC(=O)C1C=COC1
Product: CO/C([O-])=C1/C=C[OH+]C1
Reaction energy: 65 ± 1 kcal/mol
Barrier: 76 ± 1 kcal/mol


Reactant: CC(C)(N)CC1CC1
Product: C/C=C/CC(C)(C)N
Reaction energy: -8 ± 1 kcal/mol
Barrier: 70 ± 2 kcal/mol

Reactant: CC(C)(N)CC1CC1
Product: C=CCC.CC(C)=N
Reaction energy: 10 ± 1 kcal/mol
Barrier: 73 ± 1 kcal/mol

Reactant: CC(C)(N)CC1CC1
Product: C=C(C)CC1CC1.N
Reaction energy: 17 ± 1 kcal/mol
Barrier: 74 ± 1 kcal/mol

Reactant: CC(C)(N)CC1CC1
Product: CC/C=C/C(C)(C)N
Reaction energy: -7 ± 1 kcal/mol
Barrier: 79 ± 1 kcal/mol

Reactant: CC(C)(N)CC1CC1
Product: CC1(C)CCCCN1
Reaction energy: -20 ± 1 kcal/mol
Barrier: 84 ± 1 kcal/mol

Reactant: CC(C)(N)CC1CC1
Product: CC(C)=N.CC1CC1
Reaction energy: 16 ± 1 kcal/mol
Barrier: 99 ± 1 kcal/mol

Reactant: CC(C)(N)CC1CC1
Product: C.CC(=N)CC1CC1
Reaction energy: 13 ± 1 kcal/mol
Barrier: 100 ± 1 kcal/mol

Reactant: CC(C)(N)CC1CC1
Product: C.C/C(N)=C/C1CC1
Reaction energy: 15 ± 1 kcal/mol
Barrier: 101 ± 1 kcal/mol

Reactant: CC(C)(N)CC1CC1
Product: CC(CN)CC1CC1
Reaction energy: 5 ± 1 kcal/mol
Barrier: 116 ± 1 kcal/mol


Reactant: CO[Si@]1(C)C[C@@]1(C)F
Product: C=C(C)[Si](C)(F)OC
Reaction energy: -72 ± 1 kcal/mol
Barrier: 44 ± 1 kcal/mol

Reactant: CO[Si@]1(C)C[C@@]1(C)F
Product: CO[Si]1(C)C=C1C.F
Reaction energy: 7 ± 1 kcal/mol
Barrier: 56 ± 1 kcal/mol

Reactant: CO[Si@]1(C)C[C@@]1(C)F
Product: C=[Si](OC)C(C)(C)F
Reaction energy: 11 ± 1 kcal/mol
Barrier: 71 ± 1 kcal/mol